Calculated reactions, lowest barriers found (gas phase, electronic energies; products apart; closed-shell steps only; machine-learned potential)

From COC(O)(CS)S(C)(=O)=O
→ CO.CS(=O)(=O)C(=O)CS: ΔE 65 ± 3 kJ/mol   barrier 211 ± 3 kJ/mol
→ C=S(=O)(O)C(O)(CS)OC: ΔE 195 ± 3 kJ/mol   barrier 289 ± 3 kJ/mol
→ COC(=O)S(C)(=O)=O.CS: ΔE 29 ± 3 kJ/mol   barrier 339 ± 3 kJ/mol
From C=CC(=O)C(C)NCC
→ C/C=C1\O[C@@H](C)N[C@@H]1C: ΔE -34 ± 3 kJ/mol   barrier 232 ± 3 kJ/mol
→ C/C=N/CC.CC=C=O: ΔE 85 ± 3 kJ/mol   barrier 244 ± 3 kJ/mol
→ C=C=C(O)C(C)NCC: ΔE 102 ± 3 kJ/mol   barrier 297 ± 3 kJ/mol
→ CCN1[C@@H](C)C(=O)[C@@H]1C: ΔE 18 ± 3 kJ/mol   barrier 367 ± 3 kJ/mol
→ C.C=CC(=O)C(C)N=C: ΔE 72 ± 3 kJ/mol   barrier 375 ± 9 kJ/mol
From COC(O)(CP(C)C)C1CC1
→ CO.CP(C)CC(=O)C1CC1: ΔE 29 ± 3 kJ/mol   barrier 191 ± 3 kJ/mol
→ C=CCC(O)(CP(C)C)OC: ΔE -25 ± 3 kJ/mol   barrier 301 ± 9 kJ/mol
→ CO.CP(C)CC(O)=C1CC1: ΔE 129 ± 3 kJ/mol   barrier 316 ± 3 kJ/mol
→ COC(=O)C1CC1.CP(C)C: ΔE -24 ± 3 kJ/mol   barrier 343 ± 3 kJ/mol
→ CC1CC1.CP(C)CC(=O)O: ΔE -53 ± 3 kJ/mol   barrier 404 ± 3 kJ/mol
From C/N=C1/SC(=S)OC1=S
→ C=Nc1sc(=S)oc1S: ΔE 17 ± 3 kJ/mol   barrier 137 ± 3 kJ/mol
From COC(O)(CC1CCC1)S(C)(=O)=O
→ CO.CS(=O)(=O)C(=O)CC1CCC1: ΔE 46 ± 4 kJ/mol   barrier 176 ± 4 kJ/mol
→ C=C.C=CCC(O)(OC)S(C)(=O)=O: ΔE 81 ± 4 kJ/mol   barrier 297 ± 9 kJ/mol
From O=NCC1(Cl)C=C1
→ O=NCC1=CC1Cl: ΔE -5 ± 2 kJ/mol   barrier 126 ± 2 kJ/mol
→ [O-][N+]1=CC=C(Cl)C1: ΔE -223 ± 2 kJ/mol   barrier 150 ± 2 kJ/mol
→ C=NOC1C=C1Cl: ΔE -16 ± 2 kJ/mol   barrier 172 ± 2 kJ/mol